Calculated reaction energies (gas phase, electronic energies; products apart; machine-learned potential, ±0.8 kcal/mol)

reactant: CS(=O)CC(=O)CC(O)C1CC1
product: C[S+](O)/C=C(\[O-])CC(O)C1CC1
reaction energy: +18 kcal/mol

reactant: CS(=O)CC(=O)CC(O)C1CC1
product: [CH2-][S+](O)CC(=O)CC(O)C1CC1
reaction energy: +30 kcal/mol

reactant: CS(=O)CC(=O)CC(O)C1CC1
product: CS(=O)CC(=O)/C=C/C1CC1.O
reaction energy: +14 kcal/mol

reactant: CS(=O)CC(=O)CC(O)C1CC1
product: O=C=CC(O)C1CC1.[CH2-][S+](C)O
reaction energy: +58 kcal/mol

reactant: CS(=O)CC(=O)CC(O)C1CC1
product: CS(=O)/C=C(\O)CC(O)C1CC1
reaction energy: +3 kcal/mol

reactant: CS(=O)CC(=O)CC(O)C1CC1
product: CS(=O)C/C(O)=C/C(O)C1CC1
reaction energy: +8 kcal/mol

reactant: CS(=O)CC(=O)CC(O)C1CC1
product: CC(=O)CS(C)=O.O=CC1CC1
reaction energy: +12 kcal/mol